Ring closure (ring of 6), calculated (gas phase, electronic energies; closed-shell steps only)

(barrier, reaction energy; kcal/mol)
- C/C=N\C(F)=C/CN → CC1[N-]C(F)=CC[NH2+]1: 21.5 ± 0.6, +14.9 ± 0.6
- C=C/C=C(/OC)C(=C)CC → CCC1=C(OC)C=CCC1: 32.1 ± 0.4, -16.7 ± 0.4
- [BH3-][N+]#C/C=C\C(=C)C → [BH3-][N+]1=C=CC=C(C)C1: 54.1 ± 0.6, +36.8 ± 0.6
- C=C(C)C#CC(=C)C(F)=S → CC1=C=C=C(C(F)=S)CC1: 75.4 ± 2.1, +27.1 ± 0.7